Lowest calculated barriers found (gas phase, electronic energies; relative to separate molecules; products apart, ions in contact; closed-shell steps only; machine-learned potential)

# CB1CC12CC2.OC/C(F)=N\S

| product | barrier (kcal/mol) | reaction energy (kcal/mol) | kind |
|---|---|---|---|
| C=BC1(C)CC1.OC/C(F)=N\S | 40 ± 1 | -3 ± 1 |  |

* * *

# CC(CBr)NS.CO/C(Br)=C/O

| product | barrier (kcal/mol) | reaction energy (kcal/mol) | kind |
|---|---|---|---|
| CC(CBr)N[S-].COC(Br)C=[OH+] | 32 ± 2 | 24 ± 2 | hydrogen transfer between molecules |

* * *

# C/C=C/C=N/C.ClCOC1CC1

| product | barrier (kcal/mol) | reaction energy (kcal/mol) | kind |
|---|---|---|---|
| C/N=C/C[C@@H](C)[C@H]1C[C@H]1OCCl | 86 ± 1 | -20 ± 1 | addition |
| CCC(/C=N/C)C1(OCCl)CC1 | 92 ± 1 | -19 ± 1 | addition |

* * *

# C=C(N)C(C)(CN)CBr

| product | barrier (kcal/mol) | reaction energy (kcal/mol) | kind |
|---|---|---|---|
| C/C(N)=C(\C)CBr.C=N | 49 ± 1 | 22 ± 1 |  |
| C=C(N)CC(C)(Br)CN | 57 ± 1 | -1 ± 1 |  |
| CC(=N)C(C)(CN)CBr | 66 ± 1 | -1 ± 1 | [1,3] hydrogen shift |
| [CH-]=C([NH3+])C(C)(CN)CBr | 74 ± 1 | 66 ± 1 | [1,3] hydrogen shift |

* * *

# C=NCC1NO1.CN1C(=O)C1Cl

| product | barrier (kcal/mol) | reaction energy (kcal/mol) | kind |
|---|---|---|---|
| C=NC[C@@H]1N[C@@H](Cl)N(C)C(=O)O1 | 58 ± 2 | -116 ± 1 |  |

* * *

# CC(C)=CC(P)C=N

| product | barrier (kcal/mol) | reaction energy (kcal/mol) | kind |
|---|---|---|---|
| C#N.CC(C)/C=C/P | 46 ± 1 | 11 ± 1 | loss of hydrogen cyanide |
| C#N.CC(C)/C=C\P | 50 ± 1 | 12 ± 1 | loss of hydrogen cyanide |
| C=C(C)/C=C/P.C=N | 66 ± 2 | 26 ± 1 |  |
| CC1(C)CC(P)C=N1 | 84 ± 1 | -17 ± 1 |  |
| CC(C)[C@@H]1N=C[C@@H]1P | 93 ± 1 | 10 ± 1 |  |
| C#N.CC(C)=CCP | 98 ± 1 | 9 ± 1 | loss of hydrogen cyanide |

* * *

# CC1CCNCP1C

| product | barrier (kcal/mol) | reaction energy (kcal/mol) | kind |
|---|---|---|---|
| C=CCCNCPC | 78 ± 1 | 26 ± 1 |  |
| C=NCP(C)C(C)C | 106 ± 1 | 16 ± 1 |  |

* * *

# C=C([SiH3])SCCPCO

| product | barrier (kcal/mol) | reaction energy (kcal/mol) | kind |
|---|---|---|---|
| C=CPCO.CC([SiH3])=S | 46 ± 1 | 23 ± 1 |  |
| OCP1CCSC([SiH3])C1 | 51 ± 1 | -22 ± 1 |  |
| C=PCCSC(=C)[SiH3].O | 55 ± 1 | 9 ± 1 | loss of water |
| C=C([SiH3])SCC[PH](=C)O | 70 ± 1 | -2 ± 1 | [1,2] shift of a group |
| C=C([SiH3])SCCP.C=O | 81 ± 1 | 20 ± 1 | loss of formaldehyde |
| C[C@@]1([SiH3])SC[C@@H]1PCO | 93 ± 1 | -3 ± 1 |  |

* * *

# CN[C@@H]1CC[C@@H](F)O1

| product | barrier (kcal/mol) | reaction energy (kcal/mol) | kind |
|---|---|---|---|
| C/N=C/CCC(O)F | 44 ± 1 | 3 ± 1 |  |
| CNC(O)C/C=C\F | 93 ± 1 | 20 ± 1 |  |
| CNC(=O)CCCF | 100 ± 1 | -11 ± 1 |  |

* * *

# ClC1[C@@H](Br)[C@@H]1Br

| product | barrier (kcal/mol) | reaction energy (kcal/mol) | kind |
|---|---|---|---|
| ClC(Br)/C=C/Br | 44 ± 2 | -9 ± 1 |  |
| Cl/C=C/C(Br)Br | 44 ± 2 | -10 ± 1 |  |
| ClC/C(Br)=C/Br | 68 ± 1 | -11 ± 1 |  |
| Br.ClC1C=C1Br | 81 ± 1 | 37 ± 1 | loss of hydrogen bromide |
| BrC1=CC1Br.Cl | 83 ± 1 | 35 ± 1 | loss of hydrogen chloride |

* * *

# COBC#CCN

| product | barrier (kcal/mol) | reaction energy (kcal/mol) | kind |
|---|---|---|---|
| CO[BH-]=C=CC=[NH2+] | 61 ± 1 | 33 ± 2 | [1,2] hydrogen shift |
| C=[O+][BH-]=C=CCN | 68 ± 2 | 53 ± 2 | [1,5] hydrogen shift |
| C#CBOC.C=N | 80 ± 1 | 26 ± 1 |  |
| B=C=CCN.C=O | 89 ± 1 | 77 ± 1 | loss of formaldehyde |
| COB/C=C1\CN1 | 90 ± 2 | 10 ± 1 |  |

* * *

# C=C/C(=C(/C)F)C1(F)C=N1

| product | barrier (kcal/mol) | reaction energy (kcal/mol) | kind |
|---|---|---|---|
| C=C/C(C(=C)F)=C(\F)C=N | 38 ± 2 | -17 ± 1 |  |
| C[C@@]1(F)CC=C1[C@@]1(F)C=N1 | 53 ± 1 | 7 ± 1 | ring closure (ring of 4) |
| C=C(F)/C(=C\C)C1(F)C=N1 | 67 ± 1 | 3 ± 1 | [1,5] hydrogen shift |
| C=C=C(C=C)C1(F)C=N1.F | 75 ± 1 | 29 ± 1 | loss of hydrogen fluoride |